Calculated reactions, lowest barriers found (electronic energies, gas phase; reactants and products apart; closed-shell steps only; machine-learned potential)

# OC/N=C/S
  OCNC=S   barrier 30 ± 1 kcal/mol, reaction energy -13 ± 1 kcal/mol  ([1,3] hydrogen shift)

---

# C[C@@H](C=N)[C@](C)(N)O
  CC(=O)C(C)C=N.N   barrier 42 ± 1 kcal/mol, reaction energy 8 ± 1 kcal/mol  (loss of ammonia)
  C/C=C/N.CC(=N)O   barrier 49 ± 1 kcal/mol, reaction energy 12 ± 1 kcal/mol
  C/C(N)=C(\C)C=N.O   barrier 55 ± 1 kcal/mol, reaction energy 7 ± 1 kcal/mol  (loss of water)
  CC(=N)C(C)C=N.O   barrier 59 ± 1 kcal/mol, reaction energy 12 ± 1 kcal/mol  (loss of water)
  C=C(N)C(C)C=N.O   barrier 60 ± 1 kcal/mol, reaction energy 16 ± 1 kcal/mol  (loss of water)
  C/C(=C\[NH-])C(C)([NH3+])O   barrier 65 ± 1 kcal/mol, reaction energy 56 ± 1 kcal/mol  ([1,3] hydrogen shift)
  C=C(O)C(C)C=N.N   barrier 74 ± 1 kcal/mol, reaction energy 20 ± 1 kcal/mol  (loss of ammonia)

---

# O=C(F)C1=CCCCP1
  C=C.C=CC(=P)C(=O)F   barrier 57 ± 1 kcal/mol, reaction energy 51 ± 1 kcal/mol  (retro-[4+2] cycloaddition)
  O/C(F)=C1\C=CCCP1   barrier 74 ± 1 kcal/mol, reaction energy 20 ± 1 kcal/mol  ([1,5] hydrogen shift)
  C=CPC(C=C)C(=O)F   barrier 85 ± 1 kcal/mol, reaction energy 26 ± 1 kcal/mol
  O=CC1=CCCCP1F   barrier 93 ± 1 kcal/mol, reaction energy -9 ± 1 kcal/mol
  C=P/C(=C\CC)C(=O)F   barrier 94 ± 1 kcal/mol, reaction energy 22 ± 1 kcal/mol

---

# CC(C)=C(CN)C(C)N
  C=C(C)/C(=C\C)CN.N   barrier 57 ± 1 kcal/mol, reaction energy 12 ± 1 kcal/mol  (loss of ammonia)

---

# C#CC(O)=C=C(C)CF
  C=C(CF)C1=C(O)C1=C   barrier 46 ± 1 kcal/mol, reaction energy 0 ± 1 kcal/mol
  C#CC(=O)/C=C(\C)CF   barrier 48 ± 1 kcal/mol, reaction energy -24 ± 1 kcal/mol  ([1,3] hydrogen shift)
  C=C1C(O)=C1/C(C)=C\F   barrier 48 ± 1 kcal/mol, reaction energy 0 ± 1 kcal/mol
  C.C#CC(=O)C#CCF   barrier 83 ± 1 kcal/mol, reaction energy 17 ± 1 kcal/mol  (loss of methane)

---

# C[C@@H]1P[C@@]1(O)P.S=C1CCNN1
  C[C@@H]1P[C@@]1(O)PS[C@@H]1CCNN1   barrier 55 ± 1 kcal/mol, reaction energy -24 ± 1 kcal/mol  (addition)

---

# O/C(P)=C1/CCOC1
  C=C(CCO)C(=O)P   barrier 50 ± 1 kcal/mol, reaction energy -3 ± 1 kcal/mol
  O=C(P)C1CCOC1   barrier 63 ± 1 kcal/mol, reaction energy -8 ± 1 kcal/mol  ([1,3] hydrogen shift)
  C=C(CC=O)C(O)P   barrier 70 ± 2 kcal/mol, reaction energy 2 ± 1 kcal/mol

---

# B1C=N1.FC(F)Br
  C=NBC(F)(F)Br   barrier 43 ± 1 kcal/mol, reaction energy -44 ± 1 kcal/mol
  C#[N+][BH2-]C(F)(F)Br   barrier 47 ± 1 kcal/mol, reaction energy -26 ± 1 kcal/mol
  B=NCC(F)(F)Br   barrier 57 ± 1 kcal/mol, reaction energy -46 ± 1 kcal/mol
  F[C@@H]1BN1[C@@H](F)Br   barrier 74 ± 2 kcal/mol, reaction energy -20 ± 1 kcal/mol